Computed activation energies (gas phase, no zero-point energy; closed-shell steps only; ±0.8 kcal/mol)

Reactions of CON(C)CC(CN)OCN
* C=N.CON(C)CC(O)CN, activation energy 59.2 kcal/mol
* CON(C)CC(C)(N)OCN, activation energy 111.7 kcal/mol
* C=N.CON(C)CCOCN, activation energy 118.7 kcal/mol